Loss of hydrogen sulfide, calculated (electronic energies, gas phase; closed-shell steps only)

barrier in kJ/mol
- C=CC(C)(O)S → C=CC(C)=O.S: 178 ± 2
- CCC(/C(=N/C)OS)=C(\C)O → C=NC(=O)/C(CC)=C(/C)O.S: 225 ± 9
- C[C@H](S)C[C@@](F)(Cl)C#N → C=CCC(F)(Cl)C#N.S: 306 ± 9
- C=N[Si@]1(F)O[C@](S)(Br)N[C@@H]1C → C=N[Si@]1(F)OC(Br)=N[C@@H]1C.S: 180 ± 3
- C/N=C(\C=S)CS → C=NC(=C)C=S.S: 269 ± 2
- C=N/N=C1\OCCC1(O)S → C=N/N=C1\OCC=C1O.S: 245 ± 9